Calculated barriers for different R in [R][SiH2]Cl with ozone (gas phase, no zero-point energy; relative to separate molecules; lowest routes found; ±0.6 kcal/mol)

R = cyano: N#C[SiH2]Cl.O=[O+][O-] → N#C[SiH2]OOOCl

| R | barrier relative to R = H (kcal/mol) | reaction energy (kcal/mol) |
|---|---|---|
| amino | -2.3 | -2.0 |
| cyano | -1.4 | -0.5 |
| H | 0.0 | 0.1 |
| 4-methylphenyl | 0.0 | -0.7 |
| carboxy | 0.1 | -0.2 |
| isopropyl | 5.2 | 0.5 |
(R = H: 30.9 kcal/mol)